Calculated reactions and barriers (gas phase, electronic energies; relative to the pair in contact; products in contact; closed-shell steps only)

C=C[O-:2].N=C=NCS(=O)(=O)[CH3:1] → C=C[OH:2].N=C=NCS(=O)([O-])=[CH2:1] (hydrogen transfer between molecules): broken C1–H3; formed H3–O2; energy change 7.7 ± 0.8 kcal/mol, barrier 9.9 ± 0.8 kcal/mol


CO[C:1]1=CC(=O)NC1=O.[O-]N=[O:2] → CO[C:1]1([O:2]N=O)C=C([O-])NC1=O (addition): formed C1–O2; energy change 8.3 ± 0.8 kcal/mol, barrier 10.4 ± 0.8 kcal/mol

O=C1C=C([O:1][CH3:2])C(=O)N1.[O-]N=[O:3] → O=C1C=C([O-:1])C(=O)N1.O=N[O:3][CH3:2] (substitution at carbon): broken O1–C2; formed C2–O3; energy change -13.8 ± 0.8 kcal/mol, barrier 16.2 ± 0.9 kcal/mol

COC1=[CH:1]C(=O)NC1=O.[O-]N=[O:2] → COC1=C([O-])NC(=O)[CH:1]1[O:2]N=O (addition): formed C1–O2; energy change 16.6 ± 0.8 kcal/mol, barrier 17.7 ± 0.8 kcal/mol


N=C=[N:2][CH2:1]C1CCC1.[O-]P(O)(O)=[O:3] → O=P(O)(O)[O:3][CH2:1]C1CCC1.[NH-]C#[N:2] (substitution at carbon): broken C1–N2; formed C1–O3; energy change 28.1 ± 0.9 kcal/mol, barrier 81.4 ± 0.9 kcal/mol

N=C=NCC1C[CH2:1][CH2:2]1.[O-]P(O)(=[O:3])[OH:4] → N=C=NCC(C[CH2:1][O:3]P([O-])(O)=[O:4])[CH3:2] (two become one): broken C1–C2, O4–H5; formed C1–O3, C2–H5; energy change -11.2 ± 0.9 kcal/mol, barrier 94.1 ± 2.2 kcal/mol


CSCN=[C:1]=N.[Cl-:2] → CSC/N=[C:1](\[NH-])[Cl:2] (addition): formed C1–Cl2; energy change 20.8 ± 0.5 kcal/mol, barrier 23.8 ± 0.5 kcal/mol

CSCN=C=[NH:1].[Cl-:2] → CSCN=C=[N-:1].[ClH:2] (hydrogen transfer between molecules): broken N1–H3; formed H3–Cl2; energy change 22.5 ± 0.5 kcal/mol, barrier 24.5 ± 0.5 kcal/mol

N=C=NC[S:1][CH3:2].[Cl-:3] → N=C=NC[S-:1].[CH3:2][Cl:3] (substitution at carbon): broken S1–C2; formed C2–Cl3; energy change 32.0 ± 0.5 kcal/mol, barrier 41.6 ± 0.5 kcal/mol

C[S:2][CH2:1]N=C=N.[Cl-:3] → C[S-:2].N=C=N[CH2:1][Cl:3] (substitution at carbon): broken C1–S2; formed C1–Cl3; energy change 42.8 ± 0.5 kcal/mol, barrier 49.0 ± 0.5 kcal/mol


CN(C1=[CH:2]C(=O)NC1=[O:1])[CH3:3].O=[N+:4]=O → C[N+](C1=C([O:1][N+:4](=O)[O-])NC(=O)[CH2:2]1)=[CH2:3] (addition): broken C3–H5; formed O1–N4, C2–H5; energy change -3.8 ± 0.9 kcal/mol, barrier 49.6 ± 1.0 kcal/mol


CN(C)C[N:1]=C=[NH:2].[Br-] → CN(C)C[NH:1]C#[N:2].[Br-] (hydrogen shift, carried by another molecule): broken N2–H3; formed N1–H3; energy change -11.4 ± 0.6 kcal/mol, barrier 28.1 ± 0.6 kcal/mol

C[N:3]([CH2:1][N:2]=C=N)[CH3:4].[Br-:5] → C[N:3]=[CH2:1].[CH3:4][Br:5].[NH-]C#[N:2] (loss of bromomethane): broken C1–N2, N3–C4; formed C4–Br5; energy change 35.0 ± 0.6 kcal/mol, barrier 56.2 ± 0.6 kcal/mol